Calculated reaction energies (gas phase, no zero-point energy; reactants and products apart; closed-shell steps only; machine-learned potential)

# C=C(/C=N\C)C(C)N
* C=[NH+][CH-]C(=C)C(C)N, ΔE 0.81 ± 0.02 eV

---

# C=CC=C=C(O)OC[SiH3]
* C=C/C=C/C(=O)OC[SiH3], ΔE -1.93 ± 0.03 eV
* O/C(OC[SiH3])=C1\C=CC1, ΔE -0.12 ± 0.03 eV
* C=CC=C=C=O.OC[SiH3], ΔE 0.59 ± 0.03 eV
* C=CC=C=C(O)O[SiH2]C, ΔE -2.04 ± 0.03 eV
* OC#C/C=C\COC[SiH3], ΔE 0.61 ± 0.03 eV

---

# C=C1OOC=C1C
* CC1(C=O)CC1=O, ΔE -1.63 ± 0.01 eV

---

# CN(O)/C=C/O.SC1(Cl)CO1
* CN(O)/C=C/OCC(O)(S)Cl, ΔE -1.41 ± 0.03 eV
* CN(O)C[C@H](O)S[C@]1(Cl)CO1, ΔE -1.16 ± 0.03 eV

---

# CCC1CCN=C(O)S1
* CCC1CCNC(=O)S1, ΔE -0.46 ± 0.03 eV
* CCC(S)CCN=C=O, ΔE 0.14 ± 0.03 eV
* C=CCC.C=NC(O)=S, ΔE 1.86 ± 0.03 eV
* C/C=C\CCNC(O)=S, ΔE 0.40 ± 0.03 eV
* CC/C=C\C/N=C(/O)S, ΔE 0.99 ± 0.03 eV
* CC/C=C/CNC(O)=S, ΔE 0.35 ± 0.03 eV

---

# C=NN(C)C(=N)O
* C=NN(C)C(N)=O, ΔE -1.09 ± 0.02 eV
* C=[NH+][N-]C.N=C=O, ΔE 1.05 ± 0.02 eV
* C=NNC.N=C=O, ΔE 0.07 ± 0.02 eV
* C/N=N/C.N=C=O, ΔE -0.02 ± 0.02 eV
* C#N.C/N=C(/N)O, ΔE -0.73 ± 0.02 eV
* C#N.C/N=C(\N)O, ΔE -0.85 ± 0.02 eV
* C#N.CNC(=N)O, ΔE -0.87 ± 0.02 eV

---

# CCC1=CNC(N)O1
* CCc1cnco1.N, ΔE -0.23 ± 0.02 eV
* CC/C(O)=C/NC=N, ΔE -0.02 ± 0.02 eV
* CCC(C=N)OC=N, ΔE 0.23 ± 0.02 eV

---

# CSC1=C(Cl)C(Br)C1=S
* CSC(=C=S)/C(Cl)=C/Br, ΔE 0.17 ± 0.03 eV
* CSC1=C(Cl)C=C1SBr, ΔE 1.51 ± 0.03 eV
* C/[S+]=C1\C([S-])=C(Cl)C1Br, ΔE 0.85 ± 0.03 eV
* CSC1=C(Cl)C(Br)=C1S, ΔE 1.72 ± 0.03 eV
* C/[S+]=C1\C([S-])=C(Br)C1Cl, ΔE 0.91 ± 0.03 eV

---

# CC(C)(O)OC#CO
* CC(C)=O.O=C=CO, ΔE -0.70 ± 0.02 eV
* CC(C)=O.OC#CO, ΔE 0.56 ± 0.01 eV

---

# C1C2OON12
* O=CCN=O, ΔE -3.40 ± 0.02 eV

---

# BCC(O)C(=C)N
* NC1=CBCC1O.[H][H], ΔE -0.28 ± 0.02 eV
* B/C=C/C(=C)N.O, ΔE 0.21 ± 0.02 eV
* B=C.C/C(N)=C\O, ΔE 1.74 ± 0.02 eV

---

# CC/C(F)=C(\O)NP
* CC/C(F)=C(\[O-])[NH2+]P, ΔE 1.09 ± 0.02 eV
* CCC(F)C(=O)NP, ΔE -1.25 ± 0.02 eV
* C/C=C(/F)C(=O)NP.[H][H], ΔE 0.36 ± 0.02 eV
* C.C=C(F)C(=O)NP, ΔE -0.28 ± 0.02 eV
* CCC(F)(P)C(=N)O, ΔE -0.50 ± 0.02 eV
* CCC(F)=C=NP.O, ΔE 1.22 ± 0.02 eV
* CC=C=C(O)NP.F, ΔE 1.16 ± 0.02 eV